Easiest calculated reactions found for FC(F)(F)c1ccc[nH]1, by partner (gas phase, electronic energies; relative to the pair in contact; products in contact; closed-shell steps only; ±0.8 kcal/mol)

| partner | products | barrier (kcal/mol) | reaction energy (kcal/mol) |
|---|---|---|---|
| protonated formaldehyde | FC(F)=C1C=CC=[NH+]1.OCF | 1.6 | -23.5 |
| methanethiolate | CS.FC(F)(F)c1ccc[n-]1 | 3.8 | +2.8 |
| methoxymethyl cation | COCF.FC(F)=C1C=CC=[NH+]1 | 7.5 | -8.0 |
| ammonium | FC(F)(F)C1C=CC=[NH+]1.N | 16.5 | +12.8 |
| azide ion | FC(F)(F)[C@]12N=N[N-][C@H]1C=CN2 | 46.3 | +22.3 |
| bromide | FC(F)(Br)c1ccc[nH]1.[F-] | 71.5 | +61.5 |